[1,3] hydrogen shift, calculated reaction energy and barrier (gas phase, electronic energies; closed-shell steps only; ±0.6 kcal/mol)

reaction energy, barrier in kcal/mol
FC1=CC(S)N=C1>>FC1=CC([S-])[NH+]=C1  21  32
CC/C=C(/[O-])Cc1ccc(C#N)cc1>>CC[CH-]/C(O)=C/c1ccc(C#N)cc1  3  35
NC12[BH2-][NH+]1C=C(NOCF)S2>>[NH3+]C12[BH2-]N1C=C(NOCF)S2  23  40
C=C([O-])CBr>>C=C(O)[CH-]Br  27  44
C[Si](C)(C)CC(=N)[O-]>>C[Si](C)(C)/C=C(\N)[O-]  6  48
C=C([O-])CC(N)=O>>C=C([O-])CC(=N)O  17  48
C/C([O-])=C\N(C)C>>[CH2-]/C(O)=C\N(C)C  29  50
C/C([O-])=C/Cl>>[CH2-]/C(O)=C/Cl  29  50
CN(C)/C=C(\[O-])CN>>CN(C)/C=C(\O)[CH-]N  34  55
CC(C)(C)C/C([O-])=C\c1ccc(F)cc1>>CC(C)(C)C/C(O)=[C-]\c1ccc(F)cc1  35  58
C=C([O-])CCN>>[CH-]=C(O)CCN  42  62
C=CC(C=C)=NCC>>C=C=C(C=C)NCC  14  65
C=C1CN=C(C)CC1C>>C=C1CC(C)C(=C)CN1  7  66
CC(C(=O)O)C(=O)OCCl>>C/C(C(=O)O)=C(/O)OCCl  14  68
C=C([O-])CS(C)(=O)=O>>C=C([O-])CS(=C)(=O)O  52  68
C[C@H]1C[C@@H](N)C=C1Cl>>C[C@H]1C[C@@H]([NH3+])[C-]=C1Cl  68  73
C=C([O-])Cc1ccccc1>>[CH-]=C(O)Cc1ccccc1  42  90